Isomers, calculated energies in kJ/mol (gas phase, electronic energies; best shapes found)

[O-]CC1CC1  0
[CH-]1CCOC1  58 ± 1
OCC1[CH-]C1  84 ± 1
OC[C-]1CC1  97 ± 1
O[CH-]C1CC1  136 ± 8

CC1(Br)COC1=O  0
CC1(CBr)OC1=O  59 ± 2
CC1(C(=O)Br)CO1  73 ± 2

CC(NC=O)OCSN  0
C[C@H]1N[C@H](O)[C@@H](SN)O1  15 ± 3
C/C=N\[C@H](O)[C@H](O)SN  56 ± 3
C[C@@H](N)O[C@@H](C=O)SN  57 ± 3
C=CN[C@H](O)[C@H](O)SN  68 ± 3
C=CO[C@H](SN)[C@H](N)O  98 ± 3

C#C[SiH](C)P1CC=C(CC)C1  0
C#C[Si@]1(C)PC[C@]1(C=C)CC  54 ± 3
C#C[Si@]1(C)P(C)[C@]1(C=C)CC  85 ± 3

COC(N)(O)C(=O)S  0
COC(N)(O)C(O)=S  18 ± 2
CO[C@]1(O)N[C@]1(O)S  140 ± 2

C=C1CCC(C)=C(C)C1  0
C=C/C=C(/C)C1(C)CC1  108 ± 2
C=CCC(=C)C1(C)CC1  131 ± 2
C=C=CC(C)C1(C)CC1  171 ± 2
C=C[C@H](C)[C@]1(C)CC1=C  171 ± 2
C=C1CC1(C)C1(C)CC1  186 ± 2

C=NC(F)CNC=N  0
CN1NC=NCC1F  57 ± 2
CNN/C=N\C=C\F  155 ± 2
C[NH+]1NC=N[CH-]C1F  314 ± 2

C/C(C#N)=C1/CC(=N)CS1  0
C/C(C#N)=C(/C)SCC#N  26 ± 3
C[C@]1(C#N)[C@H]2C(=N)CS[C@H]21  53 ± 3
CC(=C=N)C1=CC(=N)CS1  83 ± 3
CC1=C=NCC(=N)CC1=S  155 ± 3
C=C(CSC#CC)NC#N  198 ± 3
C=C(C#N)[C-]1CC(=N)C[SH+]1  246 ± 3

N#CC[O-]  0
[O-]C1=NC1  35 ± 1
N#C[CH-]O  70 ± 1

C=C1CNC(F)C(=O)N1  0
CC1=NC(=O)C(F)NC1  23 ± 3
C=C1CNC(F)C(O)=N1  44 ± 3
CC1=NC(O)=C(F)NC1  88 ± 3
C=NC(F)C(=O)/N=C/C  110 ± 3
CC1=N[C@]2(O)[C@H](F)N2C1  131 ± 3